Computed reactions, easiest found (gas phase, electronic energies; products apart; ±0.5 kcal/mol)

Start: C=NCCCCO

| product | barrier (kcal/mol) | reaction energy (kcal/mol) | kind |
|---|---|---|---|
| CNCCCC=O | 42.8 | -5.0 |  |
| C1CCOCNC1 | 53.0 | -5.4 |  |
| C=CCCN=C.O | 74.6 | 14.4 | loss of water |
| C=NCCC.C=O | 95.5 | 20.9 | loss of formaldehyde |
| C=C.C=NC.C=O | 100.4 | 48.1 |  |